Loss of hydrogen, calculated barrier and reaction energy (gas phase, no zero-point energy; products apart; closed-shell steps only; from a machine-learned potential)

barrier, reaction energy in kcal/mol
CCCC(N)(F)OCS>>CCCC(N)(F)OC=S.[H][H]  85.8 ± 0.6  26.9 ± 0.6
C=NC(O)F>>C=NC(=O)F.[H][H]  90.2 ± 0.3  18.1 ± 0.3
C=C(CC)CS>>C=C(C=S)CC.[H][H]  86.4 ± 0.4  30.1 ± 0.4
N=NC1CNC1>>N#[N+][C-]1CNC1.[H][H]  57.6 ± 0.5  34.9 ± 0.4
CC/C=C(\O)C(C)(O)O>>C/C=C\C(=O)C(C)(O)O.[H][H]  64.9 ± 0.4  25.3 ± 0.4
C[SiH2]OC(N)C(C)(C)N=O>>C[Si@H]1C[C@](C)(N=O)[C@H](N)O1.[H][H]  77.6 ± 0.7  11.8 ± 0.7